Easiest reactions found, calculated (gas phase, no zero-point energy; reactants and products apart; closed-shell steps only; ±4 kJ/mol)

product, barrier, reaction energy (kJ/mol)

# N#Cc1ccc(CC(O)CO)cc1
N#CC1=CC[C@@]2(C=C1)C[C@@H](O)CO2	301	109
Cc1ccc(C#N)cc1.O=CCO	371	63
C=O.N#Cc1ccc(CCO)cc1	446	97  (loss of formaldehyde)

# FC1(Br)C=CC1.O=NC(=O)Cl
F[C@@]1(Br)C[C@@H]2ON=C(Cl)O[C@@H]21	105	-143  ([4+2] cycloaddition)
O=N[C@@](O)(Cl)[C@@H]1C=C[C@@]1(F)Br	130	-75  (addition)